Calculated barriers (electronic energies, gas phase; relative to separate molecules; closed-shell steps only; machine-learned potential)

Start: CC(C)(CS)CCO
  C=CC(C)(C)CS.O   activation energy 70.7 ± 0.6 kcal/mol  (loss of water)
  C=S.CC(C)CCO   activation energy 77.1 ± 0.6 kcal/mol
  CCC(C)(S)CCO   activation energy 88.0 ± 0.6 kcal/mol
  CC(C)(S)CCCO   activation energy 89.0 ± 0.6 kcal/mol
  C=O.CC(C)(C)CS   activation energy 91.3 ± 0.6 kcal/mol  (loss of formaldehyde)
  CC(C)=CCO.CS   activation energy 104.5 ± 0.6 kcal/mol  (loss of methanethiol)
Start: CN1[C@@H]2C(=S)O[C@@H]21
  CN(C=O)C=C=S   activation energy 25.5 ± 0.5 kcal/mol
  CN1C=C1.O=C=S   activation energy 41.4 ± 0.5 kcal/mol  (retro-[2+2] cycloaddition)
  C=NC1C=C(S)O1   activation energy 46.7 ± 0.5 kcal/mol
Start: CO[C@@H]1CCO[C@@]1(C)P
  COC(CCO)C(C)=P   activation energy 46.6 ± 0.6 kcal/mol
  C.CC(=P)OCCC=O   activation energy 84.8 ± 0.6 kcal/mol  (loss of methane)
  C=C[C@@H](OC)[C@@](C)(O)P   activation energy 86.2 ± 0.6 kcal/mol
Start: N#COc1ncon1.O=C1CCC1=S
  N=C(OC1=CCC1=S)Oc1ncon1   activation energy 35.5 ± 1.0 kcal/mol  (addition)
Start: CC#CCC(N)(O)OCC
  CC#CCC(N)=O.CCO   activation energy 35.4 ± 0.7 kcal/mol  (loss of ethanol)
  C=C=CC.CCOC(N)=O   activation energy 44.4 ± 0.7 kcal/mol
Start: C/C(F)=C1\CS1.CC1=CC1CF
  CC1(F)[C-]2C[S+]2C2C(CF)C21C   activation energy 22.3 ± 0.9 kcal/mol  ([3+2] cycloaddition)
Start: NC1(N=S)CNCO1
  C=O.NC1=NSNC1   activation energy 28.7 ± 2.1 kcal/mol  (loss of formaldehyde)
  NC1=NSOCNC1   activation energy 36.2 ± 2.1 kcal/mol  ([1,3] shift of a group)
  N=C1CNCO1.N=S   activation energy 44.5 ± 2.1 kcal/mol
  C=NCC(N)(O)N=S   activation energy 47.5 ± 2.1 kcal/mol
  SN1NC12CNCO2   activation energy 52.2 ± 2.1 kcal/mol
  N=C(CNCO)N=S   activation energy 56.9 ± 2.1 kcal/mol
Start: CN1C(=O)[C@@H](F)[C@@H]1O
  C/N=C(\O)C(F)C=O   activation energy 48.0 ± 0.6 kcal/mol
  CNC(=O)C(F)C=O   activation energy 53.9 ± 0.6 kcal/mol
  CN=C=O.O/C=C/F   activation energy 54.2 ± 0.6 kcal/mol  (retro-[2+2] cycloaddition)
  CN(C=O)/C(O)=C\F   activation energy 59.3 ± 0.6 kcal/mol
  CN1C=C(F)C1=O.O   activation energy 76.6 ± 0.6 kcal/mol  (loss of water)
  CNC(O)C(F)=C=O   activation energy 82.7 ± 0.6 kcal/mol
  CN(C=O)C(=O)CF   activation energy 85.7 ± 0.6 kcal/mol
Start: C=NC1C=N1.CNC(=S)CCl
  C=NC1=N[C@@H]1[C@](S)(CCl)NC   activation energy 42.8 ± 0.8 kcal/mol  (addition)
Start: C/C(N)=N/C(C)(C)CF
  CC1=NC(C)(C)CN1.F   activation energy 71.9 ± 0.6 kcal/mol  (loss of hydrogen fluoride)
  C=C(C)CF.CC(=N)N   activation energy 73.4 ± 0.6 kcal/mol
  CC#N.CC(C)(N)CF   activation energy 92.3 ± 2.1 kcal/mol
  C.CC(C)(CF)N=C=N   activation energy 100.0 ± 0.6 kcal/mol  (loss of methane)
Start: C=C1CCCC(C)N1N
  CC1=[N+]([NH-])C(C)CCC1   activation energy 40.1 ± 0.6 kcal/mol  ([1,4] hydrogen shift)
  C/C=C/CC/C(C)=N/N   activation energy 63.4 ± 0.7 kcal/mol
  C/C=C/CC/C(C)=N\N   activation energy 69.1 ± 0.7 kcal/mol
Start: C[C@@H]1C=C[C@@H](CC=N)O1
  C=CN[C@H]1C=CO[C@@H]1C   activation energy 44.9 ± 0.6 kcal/mol  ([3,3] sigmatropic shift)
  CC1=C[C@H]2NCC[C@H]2O1   activation energy 45.1 ± 0.7 kcal/mol
  C[C@@H]1C[C@H]2N=CC[C@H]2O1   activation energy 51.9 ± 0.6 kcal/mol
  C/C=C\CC(=O)CC=N   activation energy 71.2 ± 0.7 kcal/mol
  CC(=O)C/C=C\CC=N   activation energy 72.3 ± 0.7 kcal/mol
  C=CN.CC1C=C=CO1   activation energy 76.3 ± 0.7 kcal/mol